Easiest reactions found, calculated (electronic energies, gas phase; reactants and products apart; closed-shell steps only; from a machine-learned potential, ±1.1 kcal/mol)

Start: CC(=O)O.O=Cc1ccc(C(F)(F)F)cc1
1. CC(=O)OC=O.FC(F)(F)c1ccccc1; reaction energy 6.2 kcal/mol, barrier 70.2 kcal/mol